Lowest calculated barriers found (electronic energies, gas phase; products apart; from a machine-learned potential, ±0.5 kcal/mol)

**N#COC(N)CN**

| product | barrier (kcal/mol) | reaction energy (kcal/mol) | kind |
|---|---|---|---|
| N=C=O.N=CCN | 11.7 | -3.6 | loss of isocyanic acid |